Easiest reactions found, calculated (electronic energies, gas phase; products apart; closed-shell steps only)

product, reaction energy, barrier (kJ/mol)

**CC1=CSC=NC1**
C#N.C=C(C)C=S	+100 ± 2	173 ± 2
CC1=C[SH+]C=N[CH-]1	+182 ± 2	194 ± 2
[C-]#[N+]C/C(C)=C\S	+96 ± 2	212 ± 2
C[C@]12CN=C[C@H]1S2	+11 ± 2	259 ± 9
C#CC.C=NC=S	+248 ± 2	307 ± 2
C=C1CN[C@H]2S[C@@H]12	+39 ± 2	320 ± 2
CC1=CSCN=C1	+6 ± 2	375 ± 2

**N#CC[C@H]1CC=C[C@H]1F**
F.N#CCC1C=CC=C1	+46 ± 3	237 ± 3
C=C=N.FC1C=CC=C1	+223 ± 3	302 ± 3
N#C[C@H]1[C@@H]2C[C@H]1[C@H](F)C2	+48 ± 3	315 ± 9
F[C@@H]1C=C[C@@H]2N[C]C[C@H]12	+163 ± 3	350 ± 9

**CSC(OC=N)C(C)=S**
CS[C@H]1OC=[NH+][C@@]1(C)[S-]	+46 ± 3	66 ± 3
CS/C=C(\C)SNC=O	-33 ± 3	136 ± 3
C=C1S[C@H](N)O[C@H]1SC	-31 ± 3	156 ± 3
CS/C(OC=N)=C(/C)S	+8 ± 3	242 ± 3